Computed activation energies (gas phase, electronic energies; relative to separate molecules; machine-learned potential)

**C1C2=C1SONO2.C=CCC(C)=N**
→ C=CC[C@](C)(N)[C@]12C=C1ONOS2: Ea = 1.05 ± 0.04 eV

**CC[C@](O)(Cl)[C@H](C)Cl**
→ CC/C(O)=C(\C)Cl.Cl: Ea = 1.62 ± 0.02 eV
→ CCC(=O)C(C)Cl.Cl: Ea = 1.64 ± 0.02 eV
→ C=CC(O)(Cl)CC.Cl: Ea = 2.49 ± 0.03 eV
→ CCC(Cl)(Cl)C(C)O: Ea = 2.86 ± 0.02 eV
→ C/C=C(\Cl)C(C)Cl.O: Ea = 3.34 ± 0.02 eV

**CSC#CN(C)O**
→ CN=C=C(O)SC: Ea = 1.75 ± 0.09 eV
→ CSC=C=[N+](C)[O-]: Ea = 1.84 ± 0.02 eV
→ C[S+]=C=CN(C)[O-]: Ea = 2.55 ± 0.02 eV

**CC(C)(C)c1ccnc(O)c1**
→ CC(C)(C)c1cc[nH]c(=O)c1: Ea = 1.63 ± 0.03 eV
→ CC(C)(C)C1=CC=NC(=O)C1: Ea = 3.20 ± 0.03 eV

**C=COC(CC)SCF**
→ C/C=C\SCF.CC=O: Ea = 1.88 ± 0.03 eV
→ C/C=C/SCF.CC=O: Ea = 2.02 ± 0.03 eV
→ CCC=S.O=CCCF: Ea = 3.29 ± 0.03 eV
→ C=COCF.CCC=S: Ea = 3.47 ± 0.03 eV

**COPCS.O=C1CC1(F)F**
→ COPCSC(=O)CC(F)F: Ea = 1.48 ± 0.03 eV

**CC(=O)O.CS(=O)(=O)OCS**
→ C=S(=O)(OCS)OC(C)(O)O: Ea = 2.27 ± 0.03 eV
→ CC(=O)OS(C)(=O)(O)OCS: Ea = 2.58 ± 0.03 eV
→ C=C(O)OS(C)(=O)(O)OCS: Ea = 3.02 ± 0.04 eV
→ COC(C)=O.O=S(O)OCS: Ea = 3.83 ± 0.03 eV
→ C.O=C(O)COS(=O)OCS: Ea = 4.41 ± 0.09 eV

**Oc1cc(C2CCC2)ccn1**
→ O=c1cc(C2CCC2)cc[nH]1: Ea = 1.63 ± 0.03 eV
→ OC1=NC=C=C(C2CCC2)C1: Ea = 4.89 ± 0.03 eV

**C=C1CP1CS.CC1C=CO1**
→ CC1=C[C@H]([C@@]2(C)CP2CS)O1: Ea = 1.40 ± 0.03 eV
→ CC1=C[C@H](C[C@@H]2CP2CS)O1: Ea = 1.41 ± 0.03 eV
→ C[C@H]1C[C@@H](CC2=CP2CS)O1: Ea = 1.59 ± 0.03 eV

**C#CC(C)(SO)C(=S)Br**
→ C=C1S(=O)C1(C)C(=S)Br: Ea = 1.46 ± 0.03 eV
→ C#C[C@]1(C)SO[C@]1(S)Br: Ea = 2.08 ± 0.03 eV
→ CC(=C=CC(=S)Br)SO: Ea = 2.44 ± 0.09 eV

**OCc1ccnc(O)c1**
→ O=c1cc(CO)cc[nH]1: Ea = 1.63 ± 0.03 eV
→ O=C1CC(CO)=CC=N1: Ea = 3.21 ± 0.03 eV
→ OC1=CC2(CC=N1)CO2: Ea = 3.33 ± 0.03 eV
→ C=O.Oc1ccccn1: Ea = 4.31 ± 0.03 eV

**O=C(O)CNc1ccncc1**
→ O=C([O-])CNC1=CC=[N+]=CC1: Ea = 2.06 ± 0.03 eV
→ [O-]/C(O)=C\NC1=CC=[N+]=CC1: Ea = 2.42 ± 0.03 eV
→ OC1(O)CN=C2C=CN=CC21: Ea = 2.89 ± 0.03 eV
→ C=Nc1ccncc1.O.[C-]#[O+]: Ea = 3.08 ± 0.03 eV
→ OC(O)=CNc1ccncc1: Ea = 3.20 ± 0.03 eV
→ C=C(O)OC1C=NC=CC1=N: Ea = 3.41 ± 0.03 eV
→ CNc1ccncc1.O=C=O: Ea = 3.41 ± 0.03 eV
→ O.O=C=CNc1ccncc1: Ea = 3.44 ± 0.03 eV
→ O[C@]12CNC3=C[C@H](N=C[C@H]31)O2: Ea = 3.53 ± 0.04 eV
→ O=C(O)C/N=C1\C=CN=CC1: Ea = 3.58 ± 0.03 eV
→ C=Nc1ccncc1.O=CO: Ea = 4.66 ± 0.09 eV